Calculated barriers (electronic energies, gas phase; relative to separate molecules; closed-shell steps only; from a machine-learned potential, ±4 kJ/mol)

Reactions of CSC(=O)CC(C)C.FB(F)F
  CC(C)C(=O)C[S+](C)[B-](F)(F)F   Ea = 343 kJ/mol